Computed barriers for different R in [R]CC(=O)C=C with water (addition) (gas phase, no zero-point energy; relative to separate molecules; lowest routes found; ±0.4 kcal/mol)

R = methoxycarbonyl: C=CC(=O)CC(=O)OC.O → COC(=O)C/C(O)=C/CO

| R | barrier (kcal/mol) | reaction energy (kcal/mol) |
|---|---|---|
| hydroxy | 30.7 | -1.1 |
| methoxycarbonyl | 24.8 | -4.9 |
| methoxy | 27.4 | -4.0 |
| bromo | 24.9 | -5.6 |
| phenoxy | 31.8 | -2.3 |
| ethynyl | 29.1 | -4.4 |
| ethyl | 26.4 | -3.9 |
| acetyl | 27.7 | -3.4 |